Calculated reactions, lowest barriers found (gas phase, electronic energies; products apart; closed-shell steps only; from a machine-learned potential)

**C/N=N/C1N(C)CC1(C)C**

| product | barrier (kcal/mol) | reaction energy (kcal/mol) |
|---|---|---|
| C=NCC(C)(C)/C=N/NC | 42.7 ± 0.7 | -6.8 ± 0.7 |
| C=N/N=C/C(C)(C)CNC | 66.8 ± 0.7 | -9.0 ± 0.7 |
| C=N/N=C\C(C)(C)CNC | 69.5 ± 0.7 | -5.6 ± 0.7 |
| C=C(C)CN(C)C/N=N/C | 87.3 ± 0.7 | 1.7 ± 0.7 |

**C=C=C(Br)C(C)CC**

| product | barrier (kcal/mol) | reaction energy (kcal/mol) |
|---|---|---|
| C=CC1(Br)[C@@H](C)[C@@H]1C | 55.1 ± 2.1 | -4.6 ± 0.6 |
| Br.C=C=C=C(C)CC | 57.6 ± 2.1 | 24.4 ± 0.6 |
| C=CCC.CC#CBr | 64.6 ± 0.6 | 32.3 ± 0.6 |

**C=C1SC(C)=CSNC1C**

| product | barrier (kcal/mol) | reaction energy (kcal/mol) |
|---|---|---|
| C=C(SC(C)C=S)C(C)=N | 51.1 ± 0.7 | 3.8 ± 0.7 |
| C=C1S[C@@]2(C)[C@@H](C)NS[C@@H]12 | 55.1 ± 0.8 | -7.8 ± 0.7 |
| C[C@@H]1NS[C@@H]2C[C@]13S[C@@]23C | 65.0 ± 2.1 | 24.7 ± 0.7 |
| C=C1[C@@H](C(C)=S)SN[C@@H]1C | 72.3 ± 2.1 | -2.3 ± 0.7 |
| C=C(C=N)SC(C)(C)C=S | 82.9 ± 0.7 | 6.2 ± 0.7 |

**O=C1CCCC1(S)Cl**

| product | barrier (kcal/mol) | reaction energy (kcal/mol) |
|---|---|---|
| Cl.O=C1CCCC1=S | 42.6 ± 0.6 | 17.2 ± 0.6 |
| Cl.O=C1CCC=C1S | 43.0 ± 0.6 | 7.6 ± 0.6 |
| O=C1CCC=C1Cl.S | 64.0 ± 2.1 | 15.9 ± 0.6 |
| CCCC1(Cl)SC1=O | 70.3 ± 0.6 | 19.1 ± 0.6 |
| O=CCCCC(=S)Cl | 74.2 ± 0.6 | 16.8 ± 0.6 |
| OC1=CCCC1(S)Cl | 78.2 ± 0.6 | 9.5 ± 0.6 |
| O=C1CCC1(S)CCl | 80.4 ± 0.6 | 18.8 ± 0.6 |
| CCCC(=O)C(=S)Cl | 82.1 ± 0.6 | 16.1 ± 0.6 |
| O=C[C@@H]1CC[C@]1(S)Cl | 86.8 ± 0.6 | 25.4 ± 0.6 |